Calculated reactions, lowest barriers found (gas phase, no zero-point energy; relative to the pair in contact; products in contact; ±0.9 kcal/mol)

reaction, reaction energy, barrier (kcal/mol)
C#COc1ccccc1.C=[N+]([O-])[O-] -> C#C[O-].O=[N+]([O-])Cc1ccccc1 | -39.5 | 22.7
C#COc1ccccc1.C=[N+]([O-])[O-] -> C#C[O-].C=[N+]([O-])Oc1ccccc1 | -12.0 | 28.1
C#COc1ccccc1.C=[N+]([O-])[O-] -> C#COc1[c-]cccc1.C[N+](=O)[O-] | 26.3 | 28.2